Loss of acetaldehyde, calculated barrier and reaction energy (electronic energies, gas phase; products apart; closed-shell steps only; machine-learned potential, ±0.6 kcal/mol)

barrier, reaction energy in kcal/mol
CCOOC(=O)C#N | CC=O.N#CC(=O)O | 34 | -55
C=C(C)SOCC | CC(C)=S.CC=O | 39 | -7
C=CO/C(C)=C\CC | C=C=CCC.CC=O | 63 | +21
C[C@@H]1[C@@H](F)[C@@]1(P)[C@@H](C)O | CC=O.C[C@@H]1[C@@H](F)[C@@H]1P | 86 | +16
CO[C@@H]1OP1C[C@@H](C)O | CC=O.COC1OP1C | 89 | +13
C[C@H](O)[C@H](C)N(C)CO | CC=O.CCN(C)CO | 99 | +15